Lowest calculated barriers found (gas phase, electronic energies; products apart; closed-shell steps only; machine-learned potential)

reactant: CN(C)/C=C/CO
product: C=CC(O)N(C)C
reaction energy: 2 ± 2 kJ/mol
barrier: 226 ± 2 kJ/mol

reactant: CN(C)/C=C/CO
product: C=CN(C)C.C=O
reaction energy: 84 ± 2 kJ/mol
barrier: 270 ± 2 kJ/mol

reactant: CN(C)/C=C/CO
product: C[N+](C)=CCC[O-]
reaction energy: 195 ± 2 kJ/mol
barrier: 270 ± 2 kJ/mol

reactant: CN(C)/C=C/CO
product: CN(C)C1CCO1
reaction energy: 33 ± 2 kJ/mol
barrier: 271 ± 2 kJ/mol

reactant: CN(C)/C=C/CO
product: C[NH+](C)/C=[C-]/CO
reaction energy: 253 ± 2 kJ/mol
barrier: 285 ± 2 kJ/mol

reactant: CN(C)/C=C/CO
product: CN(C)CC1CO1
reaction energy: 66 ± 2 kJ/mol
barrier: 331 ± 2 kJ/mol

reactant: CN(C)/C=C/CO
product: CN(C)[C@H]1C[C@@H]1O
reaction energy: 45 ± 2 kJ/mol
barrier: 335 ± 2 kJ/mol

reactant: CN(C)/C=C/CO
product: C=C=CN(C)C.O
reaction energy: 110 ± 2 kJ/mol
barrier: 341 ± 2 kJ/mol

reactant: CN(C)/C=C/CO
product: C=CCO.C=NC
reaction energy: 90 ± 2 kJ/mol
barrier: 358 ± 2 kJ/mol


reactant: C#CC/C=C/CO
product: C=C1CC1/C=C/O
reaction energy: 0 ± 1 kJ/mol
barrier: 222 ± 1 kJ/mol

reactant: C#CC/C=C/CO
product: C=C1CC1/C=C\O
reaction energy: -6 ± 1 kJ/mol
barrier: 228 ± 1 kJ/mol

reactant: C#CC/C=C/CO
product: OCC1C=CC=C1
reaction energy: -141 ± 1 kJ/mol
barrier: 284 ± 1 kJ/mol

reactant: C#CC/C=C/CO
product: C#C/C=C\C=C.O
reaction energy: 18 ± 1 kJ/mol
barrier: 334 ± 1 kJ/mol

reactant: C#CC/C=C/CO
product: C#CCC=C=C.O
reaction energy: 96 ± 1 kJ/mol
barrier: 340 ± 1 kJ/mol

reactant: C#CC/C=C/CO
product: C=C1CC=C1CO
reaction energy: -32 ± 1 kJ/mol
barrier: 394 ± 8 kJ/mol


reactant: N/C=C\CO
product: C=CC=N.O
reaction energy: 38 ± 2 kJ/mol
barrier: 159 ± 2 kJ/mol

reactant: N/C=C\CO
product: N=CCCO
reaction energy: -13 ± 2 kJ/mol
barrier: 242 ± 2 kJ/mol

reactant: N/C=C\CO
product: N=C/C=C/O.[H][H]
reaction energy: 115 ± 1 kJ/mol
barrier: 252 ± 2 kJ/mol

reactant: N/C=C\CO
product: N=C/C=C\O.[H][H]
reaction energy: 123 ± 2 kJ/mol
barrier: 255 ± 2 kJ/mol

reactant: N/C=C\CO
product: C=CC(N)O
reaction energy: -1 ± 2 kJ/mol
barrier: 262 ± 2 kJ/mol

reactant: N/C=C\CO
product: C=CN.C=O
reaction energy: 87 ± 1 kJ/mol
barrier: 280 ± 2 kJ/mol

reactant: N/C=C\CO
product: C=C=CN.O
reaction energy: 114 ± 2 kJ/mol
barrier: 347 ± 1 kJ/mol


reactant: O=C(O)Cc1ccc(F)cc1
product: C=C1C=CC(F)=CC1.O=C=O
reaction energy: 106 ± 3 kJ/mol
barrier: 240 ± 3 kJ/mol

reactant: O=C(O)Cc1ccc(F)cc1
product: Cc1ccc(F)cc1.O=C=O
reaction energy: -27 ± 3 kJ/mol
barrier: 312 ± 3 kJ/mol

reactant: O=C(O)Cc1ccc(F)cc1
product: O=C1C[C@H]2C=CC(F)=C[C@@H]2O1
reaction energy: 137 ± 3 kJ/mol
barrier: 344 ± 3 kJ/mol

reactant: O=C(O)Cc1ccc(F)cc1
product: O[C@H]1C=C2C=CC(F)=C[C@H]2O1
reaction energy: 207 ± 3 kJ/mol
barrier: 374 ± 3 kJ/mol

reactant: O=C(O)Cc1ccc(F)cc1
product: O=C(O)/C=C1\C=CC(F)=CC1
reaction energy: 115 ± 3 kJ/mol
barrier: 375 ± 3 kJ/mol